Computed reactions and barriers (electronic energies, gas phase; products apart)

CC(O)(C(=O)[C:3](F)=[S:4])C1[BH2-:1][SH+:2]1 → C[C@@]1(O)C(=O)[C@@H:3](F)[S:4][BH:1][C@@H]1[SH:2] (rearrangement): broken B1-S2, B1-H5; formed B1-S4, C3-H5; Ea = 13 ± 1 kcal/mol   energy change -39 ± 1 kcal/mol

C[C:1](C1[BH2-][SH+]1)([OH:2])[C:3](=O)C(F)=[S:4] → C[C:1](C1[BH2-][SH+]1)=[O:2].O=[C:3]=C(F)[SH:4] (fragmentation): broken C1-C3, O2-H5; formed S4-H5; Ea = 45 ± 1 kcal/mol   energy change 26 ± 1 kcal/mol

C[C:2](C(=O)C(F)=S)([CH:1]1[BH2-][SH+]1)[OH:3] → C/[C:2](C(=O)C(F)=S)=[C:1]1\[BH2-][SH+]1.[OH2:3] (loss of water): broken C1-H4, C2-O3; formed O3-H4; Ea = 76 ± 1 kcal/mol   energy change 18 ± 1 kcal/mol

C1SC(=[O:4])[N:3]([N:2]=[CH2:1])S1 → C1SC([OH:4])=[N:3]S1.[CH:1]#[N:2] (loss of hydrogen cyanide): broken C1-H5, N2-N3; formed O4-H5; Ea = 38 ± 1 kcal/mol   energy change -11 ± 1 kcal/mol

O=C1SC[S:3][N:2]1N=[CH2:1] → [O-]/C(SC[SH:3])=[N:2]\[N+]#[CH:1] (rearrangement): broken C1-H4, N2-S3; formed S3-H4; Ea = 55 ± 1 kcal/mol   energy change 23 ± 1 kcal/mol

C=N[N:1]1C(=O)S[CH2:3][S:2]1 → C=N[NH:1]C(=O)S[CH:3]=[S:2] (rearrangement): broken N1-S2, C3-H4; formed N1-H4; Ea = 57 ± 2 kcal/mol   energy change -3 ± 1 kcal/mol

O=C1S[CH2:4][S:3][N:2]1N=[CH2:1] → O=C(S[CH:4]=[S:3])/[N:2]=N/[CH3:1] (rearrangement): broken N2-S3, C4-H5; formed C1-H5; Ea = 59 ± 1 kcal/mol   energy change 8 ± 1 kcal/mol

C=N[N:1]1[S:2]C[S:3][C:4]1=O → C1[S:2][S:3]1.C=N[N:1]=[C:4]=O (fragmentation): broken N1-S2, S3-C4; formed S2-S3; Ea = 60 ± 2 kcal/mol   energy change 19 ± 1 kcal/mol